Calculated relative energies of isomers, kcal/mol (gas phase, no zero-point energy; best shapes found; ±0.6 kcal/mol)

| isomer | energy |
|---|---|
| COC1=NCC=CB1C | 0.0 |
| C=C1CN=C(OC)B1C | 7.7 |
| COC1=NCC(C)=CB1 | 7.9 |
| CBC1C=CN=C1OC | 11.2 |
| C#CC/N=C(\BC)OC | 49.9 |